Loss of ethylene: 12 computed examples (gas phase, electronic energies; products apart; closed-shell steps only)

reaction energy, barrier in kcal/mol
C=C(OCC)OC(C)C → C=C.CC(=O)OC(C)C: -9.7 ± 0.4, 40.4 ± 0.4
CCN(C)/C(O)=C/OC → C/N=C(\O)COC.C=C: +10.8 ± 0.6, 51.5 ± 0.7
CCN(C=C=N)C(O)O → C=C.N=C/C=N\C(O)O: +15.7 ± 0.6, 59.6 ± 0.7
CCCC#CSC(=O)Br → C=C.C=C=CSC(=O)Br: +26.6 ± 0.6, 58.4 ± 0.6
C=C(CC)C(F)(CC)OC → C=C.CC/C(C)=C(\F)OC: +33.8 ± 0.7, 64.5 ± 0.7
C=C1SCCC1(C)OCC → C=C.C=C1SCCC1(C)O: +19.4 ± 0.7, 69.3 ± 0.7
CCB(O)CC → C=C.CCBO: +34.0 ± 0.4, 53.2 ± 0.4
C=C(CC)/C(C)=C/CC → C=C.C=C=C(C)CCC: +39.9 ± 0.4, 70.4 ± 0.4
CCN=C=C(CC)OO → C=C.CCC(C#N)OO: -5.9 ± 0.6, 38.4 ± 0.7
C=C(OCC)OC(C)C → C=C.C=C(O)OC(C)C: +17.0 ± 0.4, 70.5 ± 0.4
CCN=C=C=C=CO → C=C.N#CC=C=CO: -7.8 ± 0.6, 38.1 ± 0.6
CCC1C/C1=C/C=O → C=C.O=CCC1=CC1: +46.6 ± 0.3, 74.8 ± 0.3